[1,3] hydrogen shift, calculated barrier (gas phase, electronic energies; closed-shell steps only; from a machine-learned potential, ±0.6 kcal/mol)

(barrier; kcal/mol)
O/N=C(\[SiH3])Cc1ccccc1>>O=NC([SiH3])Cc1ccccc1  71.2
CC(=N)PC(C)=O>>CC(=N)/P=C(\C)O  44.5
[BH3-]/[NH+]=C/CC(C)(C)C>>BNCCC(C)(C)C  28.5
CC(=O)CC/C=N/O>>C/C(O)=C/C/C=N/O  73.2
O/N=C\COC(F)(F)F>>O=NCCOC(F)(F)F  79.6
CC(=O)[C@H](Cl)C[C@@H](C)O>>C/C(O)=C(\Cl)CC(C)O  69.7